Loss of methanol, calculated barrier (gas phase, electronic energies; closed-shell steps only; from a machine-learned potential, ±0.6 kcal/mol)

barrier in kcal/mol
COC(C)(F)CCN → C/C(F)=C/CN.CO: 76.6
CO[C@]1(C)N[C@@H]1N → CC1=NC1N.CO: 63.6
COC(C)(F)CCN → C=C(F)CCN.CO: 75.0
CCC1=C(C)N1OC → C=C1N=C1CC.CO: 32.4
C=CCC(Cl)(C=C)OC → C=C=C(Cl)CC=C.CO: 81.2
COC(C)N/C(C)=C\Cl → C=CN/C(C)=C\Cl.CO: 66.8